Lowest calculated barriers found (gas phase, no zero-point energy; relative to separate molecules; ±0.03 eV)

reaction, barrier, reaction energy (eV)
CCCC#CS.O=CC1=[PH]=C1 >> CCC=C=C(S)C(O)C1=CP1  1.06  -0.81
CCCC#CS.O=CC1=[PH]=C1 >> CCCC1=CS[C@@H]2P[C@]12C=O  1.58  -3.42